Lowest calculated barriers found (gas phase, electronic energies; relative to separate molecules)

**C=CC(=C)OC.FC(F)(F)OCCl**

| product | barrier (eV) | reaction energy (eV) | kind |
|---|---|---|---|
| C=CC(CCCl)(OC)OC(F)(F)F | 2.30 ± 0.04 | -1.01 ± 0.04 |  |
| CO/C(C)=C/CC(Cl)OC(F)(F)F | 2.44 ± 0.10 | -1.17 ± 0.04 | addition |
| C=C[C@](C)(OC)[C@@H](Cl)OC(F)(F)F | 2.45 ± 0.10 | -0.83 ± 0.04 | addition |
| C=C(OC)[C@H](C)[C@@H](Cl)OC(F)(F)F | 2.49 ± 0.10 | -1.18 ± 0.04 | addition |
| [CH2-]/C=C(\CC(Cl)OC(F)(F)F)[OH+]C | 3.88 ± 0.04 | +2.30 ± 0.04 | addition |